Computed reactions, easiest found (electronic energies, gas phase; relative to separate molecules; machine-learned potential)

Start: C#CP(C)C.C=C/C=C/OC

| product | barrier (kcal/mol) | reaction energy (kcal/mol) |
|---|---|---|
| COC1C=CCC=C1P(C)C | 21.4 ± 0.8 | -51.4 ± 0.8 |
| COC1C=CCC(P(C)C)=C1 | 23.2 ± 0.8 | -50.0 ± 0.8 |
| C#CP(C)CC/C=C\COC | 62.8 ± 0.8 | -13.1 ± 0.8 |

Start: C#CC.C=C/C=C/OC

| product | barrier (kcal/mol) | reaction energy (kcal/mol) |
|---|---|---|
| COC1C=CCC(C)=C1 | 26.9 ± 0.4 | -54.1 ± 0.4 |
| COC1C=CCC=C1C | 27.0 ± 0.4 | -52.7 ± 0.4 |
| C=C=CC(C)/C=C/OC | 37.4 ± 0.4 | -20.1 ± 0.4 |
| C=C=CC(OC)C(=C)C | 47.9 ± 0.4 | -18.7 ± 0.4 |

Start: C#CCOC.C=CC(=C)OC

| product | barrier (kcal/mol) | reaction energy (kcal/mol) |
|---|---|---|
| COCC1=CCC=C(OC)C1 | 26.4 ± 0.5 | -61.3 ± 0.4 |
| C=C(OC)C(C)C=C=COC | 34.3 ± 0.5 | -27.8 ± 0.4 |
| C=CC(C)(C=C=COC)OC | 43.9 ± 0.5 | -22.1 ± 0.4 |
| C/C=C(/CC#CCOC)OC | 61.9 ± 0.5 | -22.0 ± 0.5 |